Calculated reaction energies (gas phase, no zero-point energy; products apart; closed-shell steps only; ±0.6 kcal/mol)

[N-]=[N+]=Cc1ncccc1C(=O)O
1. N#N.Oc1occ2ncccc12; ΔE = -14 kcal/mol
2. O=C(O)C12C=CC=NC1=CN=N2; ΔE = 31 kcal/mol
3. O=C(O)[C@]12C3=NC=C[C@H]1N=N[C@@H]32; ΔE = 67 kcal/mol

* * *

NC(=O)c1ccccn1
1. N=C(O)c1ccccn1; ΔE = 12 kcal/mol
2. N=C=O.c1ccncc1; ΔE = 23 kcal/mol
3. O=C1NC12CC=CC=N2; ΔE = 68 kcal/mol

* * *

O=C(O)c1cccnc1F
1. Fc1ccccn1.O=C=O; ΔE = -7 kcal/mol

* * *

Fc1ccccn1
1. Fc1ccc[c-][nH+]1; ΔE = 49 kcal/mol
2. FC1=NC=C=CC1; ΔE = 76 kcal/mol
3. FC1=C=CC=CN1; ΔE = 58 kcal/mol